Isomers by computed energy, kJ/mol (gas phase, no zero-point energy; best shapes found)

isomer,energy
CC1(C)CCCC1,0
C=CCC(C)(C)C,63 ± 1
CC1CC(C)(C)C1,70 ± 1
CC(C)(C)C1CC1,89 ± 1

isomer,energy
C=C1CCC(=O)N=C(C)O1,0
C#CCCC(=O)NC(C)=O,15 ± 3
C#CCCC(=O)/N=C(\C)O,69 ± 3
CC(=O)NC1(O)C=C=CC1,225 ± 9

isomer,energy
C=C1CC(=O)ON=C1N,0
C=C1CC(=O)ONC1=N,28 ± 3
C=C1C=C(O)ON=C1N,42 ± 3
NC(N=O)=C1CC(=O)C1,170 ± 3

isomer,energy
CSC(=O)C(C)C,0
CSC(C)C(C)=O,30 ± 2
COC(=S)C(C)C,58 ± 2
CSC(O)=C(C)C,79 ± 2
CS[C@]1(O)C[C@H]1C,123 ± 2

isomer,energy
C=C(C)C(C)=O,0
CC1CCC1=O,27 ± 1
C=C(C)C(=C)O,46 ± 1
CC1(C)CC1=O,109 ± 1
CC1=C(C)OC1,114 ± 1
CC(O)=C1CC1,126 ± 1
C=C1CC1(C)O,155 ± 1
CC1=CC1(C)O,176 ± 1

isomer,energy
C[C@H](P)[C@H](P)OC=S,0
C[C@H](P)[C@@H](O)/P=C/S,1 ± 2
C[C@H](P)[C@@H](O)PC=S,11 ± 2
C[C@H](P)[C@H]1O[C@@H](S)P1,22 ± 2

isomer,energy
C=C/C=C/COB(O)O,0
CC(=O)/C=C/CB(O)O,50 ± 3
O=C/C=C\CCB(O)O,78 ± 3
O=CC/C=C/CB(O)O,79 ± 3
OB(O)CC1C=CCO1,81 ± 3
OC/C=C/C=C/B(O)O,115 ± 3
CO/C=C/C=C/B(O)O,136 ± 3
OB1CC[C@H]([C@H]2CO2)O1,142 ± 3
OB(O)C/C=C/C1CO1,175 ± 3
OCC=C=CCB(O)O,190 ± 3
C=[O+][CH-]/C=C/CB(O)O,330 ± 3

isomer,energy
O=CCC(=O)COc1ccccc1,0
O=C(COc1ccccc1)C1CO1,102 ± 2
[O-]/C(COc1ccccc1)=C1\C[OH+]1,350 ± 2

isomer,energy
CCC/C=C/C(N)=O,0
CCC/C=C/C(=N)O,44 ± 2
C[C@H]1C[C@H]1/C=C(/N)O,124 ± 2
CCCC=C=C(N)O,171 ± 2

isomer,energy
O=C1N=CC(CO)N1,0
NC(C=O)CN=C=O,29 ± 2
NC1C=NC(=O)OC1,42 ± 2
N/C(=C/N=C=O)CO,49 ± 2
NC(C=O)/C=N\C=O,102 ± 2
OC1=N[C@H]2N[C@H]2CO1,109 ± 2